Isomers, calculated energies in eV (electronic energies, gas phase; best shapes found)

C=C(Br)C(=C)C(C)C < CC(C)C1=C(Br)CC1 < C=C(Br)[C@@]1(C)C[C@H]1C < C=C(Br)[C@@]1(C)C[C@@H]1C < C=C=C(CBr)C(C)C
0.00, 0.16 ± 0.02, 0.21 ± 0.02, 0.25 ± 0.02, 0.46 ± 0.02

O=C=Nc1[c-][nH+]cs1 < O=C=NC(=S)C1=CN1 < O=C=NC1=C2NC2S1
0.00, 1.61 ± 0.03, 2.61 ± 0.02

C#CCC(C)C(=N)[O-] < C#CC/C(C)=C(/N)[O-] < C=[C-]CC(=C)C(N)=O < C#CC/C(C)=C(/[NH-])O
0.00, 0.60 ± 0.02, 0.63 ± 0.02, 1.19 ± 0.02

CC(=O)/C=C1\CCS1 < C#CCCSC(C)=O < C#CCCSC(=C)O < CC1(O)C=C=CCS1 < CC1OC=C=CCS1
0.00, 0.66 ± 0.02, 1.58 ± 0.02, 1.60 ± 0.02, 1.65 ± 0.03

CC[C@@H]1C[C@@H](CO)CO1 < CC/C=C/CC(O)CO < CC/C=C/C(CO)CO < CCC1CC1(CO)CO
0.00, 0.33 ± 0.02, 0.47 ± 0.02, 0.69 ± 0.02

CCCC(=O)SCC#N < CC/C=C1\OC(=N)CS1 ≈ CC/C=C1/OC(=N)CS1 < CCCC(=S)OCC#N < CC/C=C(\O)SCC#N < CCCC1(O)N=C=CS1 < C=C=NOC(=S)CCC
0.00, 0.59 ± 0.03, 0.59 ± 0.03, 0.65 ± 0.03, 0.79 ± 0.03, 3.12 ± 0.09, 3.22 ± 0.03